[R]C1=CC(=O)C=CC1=O with formic acid (addition): calculated barriers against R (gas phase, electronic energies; relative to separate molecules; lowest routes found; machine-learned potential)

R = ethyl: CCC1=CC(=O)C=CC1=O.O=CO → CCC1(OC=O)CC(=O)C=CC1=O

| R | barrier (kJ/mol) | reaction energy (kJ/mol) |
|---|---|---|
| ethyl | 149 ± 3 | -30 ± 2 |
| chloromethyl | 153 ± 4 | -27 ± 4 |
| 2-hydroxyethyl | 156 ± 3 | -23 ± 2 |
| difluoromethyl | 177 ± 4 | -29 ± 4 |
| trifluoromethyl | 166 ± 5 | -32 ± 4 |
| bromo | 167 ± 4 | -30 ± 4 |